Computed reactant, transition state and product (gas phase, no zero-point energy; machine-learned potential, ±0.6 kcal/mol)

C=CC(C)C(Cl)=C=C=O → C/C=C\CC(=O)C#CCl ([3,3] sigmatropic shift)

16
reactant, positions in Å
C 1.95 0.60 0.01
C 1.13 -0.45 0.01
C -0.22 -0.51 -0.64
C -0.62 0.78 -1.36
C -1.28 -0.87 0.36
Cl -2.70 -1.57 -0.37
C -1.26 -0.68 1.68
C -0.45 -0.20 2.57
O 0.12 0.19 3.51
H 2.91 0.55 0.51
H 1.70 1.53 -0.47
H 1.44 -1.36 0.52
H -0.21 -1.31 -1.38
H -0.64 1.62 -0.65
H 0.09 1.01 -2.15
H -1.61 0.68 -1.79

16
transition state, 37.5 kcal/mol above the reactant
C -0.68 0.14 -1.45
C -0.44 -1.03 -0.66
C -0.09 -0.89 0.68
C -0.81 0.06 1.62
C 1.54 0.08 0.43
Cl 2.57 -0.40 1.68
C 1.61 0.94 -0.51
C 0.69 1.07 -1.61
O 0.74 1.74 -2.60
H -0.97 -0.04 -2.48
H -1.36 0.86 -0.99
H -0.14 -1.94 -1.17
H 0.25 -1.79 1.17
H -1.72 -0.40 1.97
H -0.19 0.29 2.48
H -1.06 1.00 1.13

16
product, +7.8 kcal/mol relative to the reactant
C -0.58 0.45 -1.34
C -0.69 -0.96 -0.84
C -0.83 -1.34 0.43
C -0.93 -0.45 1.63
C 2.32 1.11 0.60
Cl 3.19 1.32 1.96
C 1.70 0.95 -0.42
C 0.87 0.79 -1.61
O 1.34 0.90 -2.72
H -1.12 0.58 -2.28
H -0.97 1.16 -0.61
H -0.61 -1.73 -1.60
H -0.88 -2.40 0.63
H -1.84 -0.67 2.19
H -0.09 -0.63 2.30
H -0.93 0.61 1.38

Bond lengths, start to saddle to product (Å; atoms in order): C3–C5 1.51, 1.92, 4.00; C1–C8 3.60, 1.67, 1.51


C[C@@H](CCl)[C@](C)(O)Br → Br.CC(=O)C(C)CCl (loss of hydrogen bromide)

18
reactant, positions in Å
C -1.23 1.27 0.86
C -0.69 0.09 0.06
C -0.87 0.37 -1.42
Cl -1.07 -1.10 -2.43
C 0.74 -0.28 0.47
C 1.36 -1.45 -0.28
O 0.71 -0.51 1.83
Br 1.95 1.29 0.11
H -1.05 1.14 1.92
H -0.75 2.20 0.54
H -2.30 1.36 0.69
H -1.28 -0.80 0.31
H -0.03 0.93 -1.83
H -1.78 0.95 -1.57
H 1.46 -1.24 -1.34
H 0.72 -2.32 -0.15
H 2.35 -1.65 0.13
H 1.57 -0.84 2.10

18
transition state, 28.3 kcal/mol above the reactant
C -1.35 1.09 0.97
C -0.86 -0.07 0.12
C -0.92 0.29 -1.37
Cl -1.13 -1.14 -2.42
C 0.52 -0.49 0.51
C 1.33 -1.43 -0.30
O 0.89 -0.16 1.68
Br 2.71 1.38 0.12
H -1.35 0.84 2.02
H -0.70 1.96 0.82
H -2.37 1.36 0.67
H -1.50 -0.95 0.28
H -0.03 0.81 -1.68
H -1.79 0.92 -1.54
H 1.37 -1.13 -1.34
H 0.80 -2.39 -0.25
H 2.33 -1.53 0.10
H 1.89 0.04 1.62

18
product, +2.3 kcal/mol relative to the reactant
C -1.54 0.44 1.11
C -0.96 -0.14 -0.19
C -1.35 0.73 -1.36
Cl -0.86 -0.03 -2.90
C 0.55 -0.19 -0.04
C 1.16 -1.52 0.31
O 1.21 0.82 -0.17
Br 4.40 0.82 0.65
H -1.26 -0.17 1.97
H -1.17 1.45 1.27
H -2.63 0.47 1.06
H -1.34 -1.15 -0.34
H -0.85 1.70 -1.31
H -2.43 0.87 -1.41
H 1.08 -2.16 -0.57
H 0.59 -2.00 1.10
H 2.20 -1.41 0.60
H 3.03 0.88 0.23

Bond lengths, start to saddle to product (Å; atoms in order): C5–Br8 2.02, 2.90, 4.04; O7–H18 0.96, 1.02, 1.86; Br8–H18 2.95, 2.17, 1.44